Calculated reactions, lowest barriers found (gas phase, no zero-point energy; products apart, ions in contact; closed-shell steps only; from a machine-learned potential)

Cc1ccc(CC(N)O)cc1
  Cc1ccc(CC=O)cc1.N   Ea = 173 ± 3 kJ/mol, energy change 51 ± 3 kJ/mol
  Cc1ccc(CC=N)cc1.O   Ea = 243 ± 3 kJ/mol, energy change 61 ± 3 kJ/mol
  Cc1ccc(/C=C/O)cc1.N   Ea = 299 ± 3 kJ/mol, energy change 76 ± 3 kJ/mol
  Cc1ccc(C)cc1.NC=O   Ea = 316 ± 3 kJ/mol, energy change 6 ± 3 kJ/mol
  Cc1ccc(C)cc1.N=CO   Ea = 344 ± 3 kJ/mol, energy change 51 ± 3 kJ/mol
  CC1=CC[C@]2(C=C1)C[C@H](N)O2   Ea = 347 ± 3 kJ/mol, energy change 163 ± 3 kJ/mol
  CC1=CC=C2C[C@H](N)O[C@@H]2C1   Ea = 358 ± 3 kJ/mol, energy change 99 ± 3 kJ/mol
  N[C@H](O)CC1=C[C@@H]2C[C@@H]2C=C1   Ea = 369 ± 9 kJ/mol, energy change 157 ± 3 kJ/mol
  CC1=C[C@H]2O[C@H](N)C[C@@H]2C=C1   Ea = 375 ± 3 kJ/mol, energy change 127 ± 3 kJ/mol
  CC1=C[C@H]2N[C@H](O)C[C@@H]2C=C1   Ea = 404 ± 3 kJ/mol, energy change 123 ± 3 kJ/mol
CS(=O)C(N)(O)CC(F)(F)F
  CSO.N=C(O)CC(F)(F)F   Ea = 95 ± 3 kJ/mol, energy change 30 ± 3 kJ/mol
  CS(=O)C(=O)CC(F)(F)F.N   Ea = 164 ± 3 kJ/mol, energy change 60 ± 3 kJ/mol
  [CH2-][S+](O)C(N)(O)CC(F)(F)F   Ea = 221 ± 3 kJ/mol, energy change 125 ± 3 kJ/mol
  CS(=O)C(=N)CC(F)(F)F.O   Ea = 249 ± 3 kJ/mol, energy change 72 ± 3 kJ/mol
  CS(=O)C(N)(O)C=C(F)F.F   Ea = 317 ± 3 kJ/mol, energy change 131 ± 3 kJ/mol
NC(O)CCCl
  N.O=CCCCl   Ea = 171 ± 2 kJ/mol, energy change 48 ± 2 kJ/mol
  N=CCCCl.O   Ea = 235 ± 2 kJ/mol, energy change 56 ± 2 kJ/mol
  C=CC(N)O.Cl   Ea = 254 ± 2 kJ/mol, energy change 86 ± 2 kJ/mol
  NC(=O)CCCl.[H][H]   Ea = 318 ± 2 kJ/mol, energy change 35 ± 2 kJ/mol
C[C@](N)(O)[C@@H]1CO1
  CC(=O)C1CO1.N   Ea = 189 ± 2 kJ/mol, energy change 44 ± 2 kJ/mol
  CC(=N)C1CO1.O   Ea = 243 ± 2 kJ/mol, energy change 58 ± 2 kJ/mol
  C[C@]1(N)OC[C@@H]1O   Ea = 307 ± 2 kJ/mol, energy change -14 ± 2 kJ/mol
  C=C(O)C1CO1.N   Ea = 324 ± 2 kJ/mol, energy change 83 ± 2 kJ/mol
CC(N)(O)c1ccncc1
  CC(=O)c1ccncc1.N   Ea = 168 ± 3 kJ/mol, energy change 27 ± 3 kJ/mol
  CC(=N)c1ccncc1.O   Ea = 229 ± 3 kJ/mol, energy change 42 ± 3 kJ/mol
  C.NC(=O)c1ccncc1   Ea = 323 ± 3 kJ/mol, energy change -18 ± 3 kJ/mol
  C[C@]1(O)N[C@@]12C=CN=CC2   Ea = 377 ± 3 kJ/mol, energy change 180 ± 3 kJ/mol
COP(OC)OC
  COC.COP=O   Ea = 274 ± 2 kJ/mol, energy change 80 ± 2 kJ/mol
  C=O.COPOC   Ea = 297 ± 2 kJ/mol, energy change 178 ± 2 kJ/mol
  COP(C)(=O)OC   Ea = 311 ± 9 kJ/mol, energy change -154 ± 2 kJ/mol
  COP(CO)OC   Ea = 450 ± 2 kJ/mol, energy change 84 ± 2 kJ/mol
COP(OC)OCC#N
  COPOC.N#CC=O   Ea = 286 ± 3 kJ/mol, energy change 182 ± 3 kJ/mol
  C=O.COPOCC#N   Ea = 297 ± 3 kJ/mol, energy change 179 ± 3 kJ/mol
  C/N=C1/COP(OC)O1   Ea = 355 ± 3 kJ/mol, energy change -53 ± 3 kJ/mol
  COP1OC[C]NCO1   Ea = 377 ± 3 kJ/mol, energy change 141 ± 3 kJ/mol
COP(OC)OCCCl
  C=COP(OC)OC.Cl   Ea = 261 ± 3 kJ/mol, energy change 71 ± 3 kJ/mol
  COP(OC)OC(C)Cl   Ea = 275 ± 3 kJ/mol, energy change -19 ± 3 kJ/mol
  COPOC.O=CCCl   Ea = 301 ± 3 kJ/mol, energy change 170 ± 3 kJ/mol
  C=CCl.COP(O)OC   Ea = 315 ± 3 kJ/mol, energy change 63 ± 3 kJ/mol
  COP1OCC[O+]1C.[Cl-]   Ea = 320 ± 3 kJ/mol, energy change 163 ± 3 kJ/mol